Isomers, calculated energies in kcal/mol (gas phase, electronic energies; best shapes found)

| isomer | energy |
|---|---|
| CC1CN/C(=C(\N)Cl)O1 | 0.0 |
| C=CCN/C(O)=C(\N)Cl | 10.8 ± 0.6 |
| CC(O)CN=C=C(N)Cl | 26.0 ± 0.6 |

| isomer | energy |
|---|---|
| C#CCCSSC[N+](=O)[O-] | 0.0 |
| C#CCCSSCON=O | 0.0 |
| C#CCCS(=O)SCN=O | 8.2 ± 0.7 |
| C#CCCSS/C=[N+](\[O-])O | 11.4 ± 0.7 |
| C#CCCSS(=O)CN=O | 12.4 ± 0.7 |
| C#CC/C=[S+]\SCN([O-])O | 51.0 ± 2.2 |

| isomer | energy |
|---|---|
| CC(=O)[C@H](O)[C@@H]([SiH3])CBr | 0.0 |
| C[C@@](O)(C=O)[C@H]([SiH3])CBr | 3.0 ± 0.6 |
| C[C@@]1(O)[C@H](O)[C@@]1([SiH3])CBr | 19.3 ± 0.6 |

| isomer | energy |
|---|---|
| CCC1OC(C)=CC1=S | 0.0 |
| CC#CC(=S)C(O)CC | 36.5 ± 0.6 |
| CC=C=C1SC1(O)CC | 45.1 ± 0.6 |
| C[C@H]1[C@H](C)C2=C(S2)[C@@H]1O | 66.4 ± 0.7 |
| CC[C@@H]1O[C@@H](C)C2=C1S2 | 73.7 ± 0.6 |